Isomers, calculated energies in kcal/mol (gas phase, no zero-point energy; best shapes found; machine-learned potential, ±0.4 kcal/mol)

CCC[SiH2]C#N  0.0
[C-]#[N+][SiH2]CCC  4.1
CC1C[SiH2]C1=N  28.8